Calculated reaction energies (gas phase, electronic energies; products apart; closed-shell steps only; machine-learned potential, ±0.4 kcal/mol)

CC[C@@H]1O[C@@H:2](C(C)=[CH2:1])[O:3][CH2:4]1>>CCC(O[CH:2]=C(C)[CH3:1])[CH:4]=[O:3]
broken C2–O3, C4–H5; formed C1–H5
reaction energy 3.1 kcal/mol

C=C(C)[C@@H:1]1O[C@@H](CC)[CH2:3][O:2]1>>C=C(C)[CH2:1]OC(CC)[CH:3]=[O:2]
broken C1–O2, C3–H4; formed C1–H4
reaction energy 6.8 kcal/mol

C=C(C)[C@H:1]1[O:2][CH2:3][C@H:4](CC)[O:5]1>>C=C(C)[CH:1]=[O:2].CC[C:4]([CH3:3])=[O:5]
broken C1–O5, O2–C3, C4–H6; formed C3–H6
reaction energy -0.2 kcal/mol

CC[C@H:3]1CO[C@H:2](C(C)=[CH2:1])[O:4]1>>CC[C:3](CO[CH:2]=C(C)[CH3:1])=[O:4]
broken C2–O4, C3–H5; formed C1–H5
reaction energy -0.8 kcal/mol

C=C(C)[C@@H:1]1O[C@@H](CC)[CH2:3][O:2]1>>C=C(C)[C:1](OC(CC)[CH3:3])=[O:2]
broken C1–H4, O2–C3; formed C3–H4
reaction energy -23.2 kcal/mol